[1,5] hydrogen shift: 10 computed examples (electronic energies, gas phase; closed-shell steps only; ±0.5 kcal/mol)

(barrier, reaction energy; kcal/mol)
CC/C(C#N)=C(\Cl)CO | CCC(=C=N)/C(Cl)=C/O | 64.3 | 20.8
COC/C=C\C=C/C=O | COCC=C=C/C=C\O | 39.6 | 18.4
Cc1c[nH]nc1[SiH3] | CC1=C([SiH3])N=NC1 | 54.9 | 25.0
CN(C#N)PO | CN(C#[NH+])P[O-] | 33.8 | 28.4
C=CC1=C(F)CC(=O)O1 | C/C=C1\OC(=O)C=C1F | 77.2 | -9.5
O=C/C=C/C=C\S | O=CC/C=C\C=S | 27.2 | 4.9
NC1=CC(O)C=C1 | NC1=CCC(O)=C1 | 31.0 | -6.0
C/C=C(\Cl)C(C)=C=O | C=C/C(Cl)=C(\C)C=O | 91.3 | -0.5
CO[C]Cc1ccccc1 | CO[C]CC1=C=CC=CC1 | 108.5 | 67.8
O=C/C=C\C=C\[SiH3] | O=C=C/C=C\C[SiH3] | 33.5 | 0.5